Calculated reactions (electronic energies, gas phase; closed-shell steps only)

Reactant: C[C@H]1CN(O)C[C@@H](Br)O1
Product: Br.CC1CN(O)C=CO1
Barrier: 40 ± 1 kcal/mol

Reactant: C[C@H]1CN(O)C[C@@H](Br)O1
Product: C[C@H]1CN=C[C@@H](Br)O1.O
Barrier: 65 ± 1 kcal/mol

Reactant: C[C@H]1CN(O)C[C@@H](Br)O1
Product: C[C@H]1C=NC[C@@H](Br)O1.O
Barrier: 66 ± 1 kcal/mol

Reactant: C[C@H]1CN(O)C[C@@H](Br)O1
Product: C=CCN(O)CC(O)Br
Barrier: 71 ± 1 kcal/mol

Reactant: C[C@H]1CN(O)C[C@@H](Br)O1
Product: C[C@H]1CN(CO)[C@@H](Br)O1
Barrier: 80 ± 1 kcal/mol

Reactant: C[C@H]1CN(O)C[C@@H](Br)O1
Product: C[C@H]1CN[C@H](O)[C@@H](Br)O1
Barrier: 86 ± 1 kcal/mol

Reactant: O=CC(O)(O)CC(=O)O
Product: C=C(O)O.O=CC(=O)O
Barrier: 37 ± 1 kcal/mol

Reactant: O=CC(O)(O)CC(=O)O
Product: O.O=CC(=O)CC(=O)O
Barrier: 46 ± 1 kcal/mol

Reactant: O=CC(O)(O)CC(=O)O
Product: O=C1CC(O)(O)C(O)O1
Barrier: 47 ± 1 kcal/mol

Reactant: O=CC(O)(O)CC(=O)O
Product: O=CC1(O)CC(O)(O)O1
Barrier: 54 ± 1 kcal/mol

Reactant: O=CC(O)(O)CC(=O)O
Product: OC1=CC(O)(O)C(O)O1
Barrier: 55 ± 1 kcal/mol

Reactant: O=CC(O)(O)CC(=O)O
Product: O=CC(O)(O)C=C(O)O
Barrier: 77 ± 1 kcal/mol

Reactant: O=CC(O)(O)CC(=O)O
Product: C=O.O=C(O)CC(=O)O
Barrier: 87 ± 1 kcal/mol

Reactant: CC(O)(O)COc1ccccc1
Product: CC(=O)COc1ccccc1.O
Barrier: 46 ± 1 kcal/mol

Reactant: CC(O)(O)COc1ccccc1
Product: C[C@]1(O)CO[C@]2(C=CC=CC2)O1
Barrier: 67 ± 1 kcal/mol

Reactant: CC(O)(O)COc1ccccc1
Product: C=C(O)COc1ccccc1.O
Barrier: 72 ± 1 kcal/mol

Reactant: CC(O)(O)COc1ccccc1
Product: C.O=C(O)COc1ccccc1
Barrier: 83 ± 1 kcal/mol

Reactant: CC(O)(O)COc1ccccc1
Product: CC(=O)O.COc1ccccc1
Barrier: 83 ± 1 kcal/mol

Reactant: CC(O)(O)COc1ccccc1
Product: CC(O)(O)C=O.c1ccccc1
Barrier: 102 ± 1 kcal/mol

Reactant: COc1ccc(C(O)(O)CCC(=O)O)cc1
Product: COc1ccc(C(O)(O)CC=C=O)cc1.O
Barrier: 90 ± 1 kcal/mol

Reactant: COC/C(OC)=C(\C)OC
Product: C=C(OC)C(C)OC.C=O
Barrier: 50 ± 1 kcal/mol

Reactant: COC/C(OC)=C(\C)OC
Product: CO.COC=C=C(C)OC
Barrier: 82 ± 1 kcal/mol

Reactant: COC/C(OC)=C(\C)OC
Product: [CH2-]/[O+]=C(\COC)C(C)OC
Barrier: 84 ± 2 kcal/mol

Reactant: COC/C(OC)=C(\C)OC
Product: C=C(OC)C(C)=O.COC
Barrier: 96 ± 1 kcal/mol

Reactant: CC#CCC(O)(O)[SiH3]
Product: CC#CCC(=O)[SiH3].O
Barrier: 45 ± 1 kcal/mol

Reactant: CC#CCC(O)(O)[SiH3]
Product: CC#CCC1(O)O[SiH2]1.[H][H]
Barrier: 66 ± 1 kcal/mol

Reactant: CN1C(=O)[C@H](F)[C@@H]1S
Product: C/N=C(\O)C(F)C=S
Barrier: 50 ± 1 kcal/mol

Reactant: CN1C(=O)[C@H](F)[C@@H]1S
Product: CN(C=S)/C(O)=C/F
Barrier: 60 ± 1 kcal/mol

Reactant: CN1C(=O)[C@H](F)[C@@H]1S
Product: C/N=C/C(F)C(=O)S
Barrier: 61 ± 1 kcal/mol

Reactant: CN1C(=O)[C@H](F)[C@@H]1S
Product: CN(C=O)/C(S)=C/F
Barrier: 81 ± 1 kcal/mol

Reactant: CN1C(=O)[C@H](F)[C@@H]1S
Product: CN1C(O)=C(F)C1S
Barrier: 94 ± 1 kcal/mol

Reactant: ClCC(Cl)C1=CCCO1
Product: Cl.Cl/C=C/C1=CCCO1
Barrier: 56 ± 1 kcal/mol

Reactant: ClCC(Cl)C1=CCCO1
Product: Cl.ClC/C=C1/C=CCO1
Barrier: 57 ± 1 kcal/mol

Reactant: ClCC(Cl)C1=CCCO1
Product: C=C(Cl)C1=CCCO1.Cl
Barrier: 64 ± 1 kcal/mol

Reactant: ClCC(Cl)C1=CCCO1
Product: C/C=C\C(=O)C(Cl)CCl
Barrier: 66 ± 1 kcal/mol

Reactant: ClCC(Cl)C1=CCCO1
Product: ClCC(Cl)C1=C[CH-]C[OH+]1
Barrier: 86 ± 1 kcal/mol